Ring closure (ring of 4): 6 computed examples (electronic energies, gas phase; closed-shell steps only)

(barrier, reaction energy; eV)
- C=CC1=CCCC1=O → O=C1CCC2CC=C12: 2.28 ± 0.01, 1.22 ± 0.01
- C=C=C(C)/C=C/NC → C=C1C(C)=CC1NC: 1.29 ± 0.02, -0.05 ± 0.02
- C=C/C(N)=C/CBr → NC1=CCC1CBr: 1.84 ± 0.02, 0.38 ± 0.02
- C=CC(=C)[Si](C)(O)CO → C[Si](O)(CO)C1=CCC1: 1.94 ± 0.03, 0.40 ± 0.03
- C/C(F)=C(\F)C=N → CC1(F)NC=C1F: 2.67 ± 0.02, 0.75 ± 0.02
- CCC(=C=S)N/N=C/N → CCC1=C([S-])N(C=[NH2+])N1: 0.63 ± 0.03, 0.33 ± 0.03